Easiest reactions found, calculated (electronic energies, gas phase; reactants and products apart; closed-shell steps only; machine-learned potential)

# CC1=NCC1F.N=CC1CCO1
- C[C@]1(NC[C@@H]2CCO2)N=C[C@@H]1F: barrier 32.8 ± 0.8 kcal/mol, ΔE = -14.9 ± 0.8 kcal/mol
- CC1=C(F)CN1[C@H](N)[C@@H]1CCO1: barrier 35.2 ± 0.9 kcal/mol, ΔE = -9.7 ± 0.8 kcal/mol
# C/C=C(\S)C(C)C#N
- CCC(=S)C(C)C#N: barrier 53.1 ± 0.6 kcal/mol, ΔE = 0.1 ± 0.6 kcal/mol
- C/C=C1\SC(=N)C1C: barrier 57.6 ± 0.6 kcal/mol, ΔE = 6.7 ± 0.6 kcal/mol
# CCCCCCOCN
- CCCCCC=O.CN: barrier 69.7 ± 0.6 kcal/mol, ΔE = 8.6 ± 0.6 kcal/mol
- CCCCCC.NC=O: barrier 97.6 ± 0.7 kcal/mol, ΔE = -12.2 ± 0.6 kcal/mol
# C=C1CC(=N)C1=O
- N=C1C(=O)[C@H]2C[C@@H]12: barrier 68.2 ± 0.7 kcal/mol, ΔE = 2.6 ± 0.5 kcal/mol
- C=C1C(=O)[C@H]2N[C@@H]12: barrier 69.6 ± 0.7 kcal/mol, ΔE = 15.3 ± 0.5 kcal/mol
- C=C(C=O)CC#N: barrier 76.3 ± 0.8 kcal/mol, ΔE = -22.8 ± 0.5 kcal/mol
- C=C(C)C(=O)C#N: barrier 79.7 ± 0.5 kcal/mol, ΔE = -22.7 ± 0.5 kcal/mol
# C/N=C(\C)CN(C)S
- CNC1(C)CN(C)S1: barrier 27.7 ± 0.6 kcal/mol, ΔE = 2.6 ± 0.6 kcal/mol
- CN/C(C)=C/N(C)S: barrier 64.7 ± 0.6 kcal/mol, ΔE = 2.9 ± 0.6 kcal/mol
- C=NC(=C)C.CNS: barrier 83.0 ± 0.6 kcal/mol, ΔE = 20.5 ± 0.6 kcal/mol
# C[C@H](C#N)[C@H](C=O)CO
- C=O.CC(C#N)/C=C\O: barrier 38.4 ± 0.6 kcal/mol, ΔE = 26.3 ± 0.6 kcal/mol
- C=C(C=O)C(C)C#N.O: barrier 59.2 ± 0.6 kcal/mol, ΔE = 6.6 ± 0.6 kcal/mol
- C[C@@H]1C(=N)OC[C@H]1C=O: barrier 61.6 ± 0.6 kcal/mol, ΔE = -5.5 ± 0.6 kcal/mol
- CC=C=N.O=C/C=C/O: barrier 67.7 ± 0.6 kcal/mol, ΔE = 40.7 ± 0.6 kcal/mol
- C=O.CC(C#N)/C=C/O: barrier 70.2 ± 0.6 kcal/mol, ΔE = 27.0 ± 0.6 kcal/mol
- CC1=C=N[C@@H](O)[C@@H]1CO: barrier 88.1 ± 0.6 kcal/mol, ΔE = 74.1 ± 2.1 kcal/mol
# C=C1C[Si@H]1[C@@H]1C[SiH2]CCS1
- C#C[Si@@H](C)[C@@H]1C[SiH2]CCS1: barrier 68.2 ± 2.1 kcal/mol, ΔE = -21.1 ± 0.7 kcal/mol
- C=C1C[SiH]1/C=C/[SiH2]CCS: barrier 72.9 ± 0.7 kcal/mol, ΔE = 19.4 ± 0.7 kcal/mol
- C=C[SiH2]C[C@H](S)[Si@@H]1CC1=C: barrier 75.7 ± 0.7 kcal/mol, ΔE = 21.1 ± 0.7 kcal/mol
# C#CC(CSC)NC
- C=C=CCSC.C=N: barrier 46.9 ± 0.6 kcal/mol, ΔE = 13.5 ± 0.6 kcal/mol
- C#C.C/N=C\CSC: barrier 71.4 ± 0.6 kcal/mol, ΔE = 21.2 ± 0.6 kcal/mol
- C#C/C=N/C.[CH2-][SH+]C: barrier 71.7 ± 0.6 kcal/mol, ΔE = 74.4 ± 0.6 kcal/mol
# CC(=O)C1=CCCOC1
- C=CC(=C)C(C)=O.C=O: barrier 52.4 ± 0.4 kcal/mol, ΔE = 33.3 ± 0.4 kcal/mol
- CC1=C2COCCC2O1: barrier 55.3 ± 0.4 kcal/mol, ΔE = 31.3 ± 0.4 kcal/mol
- C=C(O)C1=CCCOC1: barrier 67.4 ± 0.4 kcal/mol, ΔE = 11.8 ± 0.4 kcal/mol
- C=C/C=C(\CO)C(C)=O: barrier 68.3 ± 0.4 kcal/mol, ΔE = 11.3 ± 0.4 kcal/mol
- C=C(CCC=O)C(C)=O: barrier 71.8 ± 0.4 kcal/mol, ΔE = 1.0 ± 0.4 kcal/mol
# FSC1CC(F)=C(NP)S1
- FC1=C(NP)SSC(F)C1: barrier 40.5 ± 0.7 kcal/mol, ΔE = -16.0 ± 0.7 kcal/mol
- FC(F)(CC=S)C(=S)NP: barrier 54.6 ± 2.1 kcal/mol, ΔE = -18.3 ± 0.7 kcal/mol
- F.FC1=C(NP)SC(=S)C1: barrier 55.5 ± 0.7 kcal/mol, ΔE = -9.4 ± 0.7 kcal/mol
- FS.Fc1ccsc1NP: barrier 60.5 ± 0.8 kcal/mol, ΔE = 11.0 ± 0.7 kcal/mol
- FSC(S)CC(F)=C=NP: barrier 66.7 ± 0.8 kcal/mol, ΔE = 28.4 ± 0.7 kcal/mol
# C=C(C)[C@H](O)[C@H]1C[C@@H]1O
- C=C(C)[C@H](O)[C@@H](C)C=O: barrier 73.5 ± 0.4 kcal/mol, ΔE = -17.2 ± 0.4 kcal/mol
# C=CC#CC(C)C(=N)C(C)=O
- C=CC=C=CC.CC(=O)C#N: barrier 43.4 ± 0.8 kcal/mol, ΔE = 15.3 ± 0.8 kcal/mol
- CC=C=C1CC1C(=N)C(C)=O: barrier 82.6 ± 0.8 kcal/mol, ΔE = 18.2 ± 0.8 kcal/mol
- C=CC1=CC(C)C(=N)C(=C)O1: barrier 98.3 ± 0.8 kcal/mol, ΔE = -13.9 ± 0.8 kcal/mol